Isomers by computed energy, kcal/mol (gas phase, no zero-point energy; best shapes found; machine-learned potential, ±0.3 kcal/mol)

| isomer | energy |
|---|---|
| O=C=C/C=C\C=O | 0.0 |
| O=CC1C=CC1=O | 8.9 |
| O=C1C=C[C@@H]2O[C@H]12 | 10.5 |
| OC1=C2OC2C=C1 | 65.0 |
| OC1=C=C[C@@H]2O[C@H]12 | 78.3 |